Isomers, calculated energies in kJ/mol (gas phase, electronic energies; best shapes found; from a machine-learned potential, ±3 kJ/mol)

BrC1=C2SN=C2CCC1  0
N#CCCCC#CSBr  27
BrC1=CCCC2=C1SN2  38
BrC1=CCCC23N=[SH]2=C13  188

---

C=Cc1cccnc1[SiH3]  0
C1=CC2=CC[SiH2]C2N=C1  16
[SiH3]C1=NC=CC2CC=C12  182